Easiest reactions found, calculated (gas phase, electronic energies; relative to separate molecules; ±0.8 kcal/mol)

From C=NC(C)CC.OCC1(Cl)[BH2-][NH2+]1

| product | barrier (kcal/mol) | reaction energy (kcal/mol) | kind |
|---|---|---|---|
| CCC(C)NC[NH+]1[BH2-]C1(Cl)CO | 31.5 | -16.7 | addition |